Lowest calculated barriers found (gas phase, no zero-point energy; reactants and products apart; closed-shell steps only; ±0.02 eV)

Start: N=CC(=O)O.NN
  N=CC(O)(O)NN   Ea = 1.40 eV; ΔE = -0.25 eV
  N=CC(=O)NN.O   Ea = 1.67 eV; ΔE = -0.42 eV


Start: CC(=O)CC=N.NN
  CC(O)(CC=N)NN   Ea = 1.38 eV; ΔE = -0.60 eV


Start: N#CC=N.NN
  N=CC(=N)NN   Ea = 2.00 eV; ΔE = -0.99 eV